Easiest reactions found, calculated (gas phase, electronic energies; reactants and products apart; from a machine-learned potential)

# CCC1=C(F)C(S)NCN1
* CCC1=C(F)C([S-])[NH2+]CN1, barrier 132 ± 3 kJ/mol   ΔE = 92 ± 3 kJ/mol
* CCC1=C(F)C=NCN1.S, barrier 136 ± 3 kJ/mol   ΔE = 52 ± 3 kJ/mol
* CCC1=[NH+]CN[C@H]([S-])[C@H]1F, barrier 184 ± 3 kJ/mol   ΔE = 146 ± 3 kJ/mol
* C=N[C@H](S)[C@@H](F)C(=N)CC, barrier 286 ± 3 kJ/mol   ΔE = 34 ± 3 kJ/mol
* CCC(NC=N)/C(F)=C\S, barrier 344 ± 4 kJ/mol   ΔE = 5 ± 3 kJ/mol
* CCC1=C=C(S)NCN1.F, barrier 398 ± 3 kJ/mol   ΔE = 181 ± 3 kJ/mol

# CC(C)=C=C(S)CO
* CC(C)=CC(=S)CO, barrier 191 ± 2 kJ/mol   ΔE = -70 ± 2 kJ/mol
* CC(C)=CC(S)C=O, barrier 193 ± 2 kJ/mol   ΔE = -82 ± 2 kJ/mol
* C=O.CC(C)C#CS, barrier 203 ± 3 kJ/mol   ΔE = 99 ± 2 kJ/mol
* CC(C)C1=C(CO)S1, barrier 227 ± 2 kJ/mol   ΔE = 59 ± 2 kJ/mol
* CC(C)C1=C(S)CO1, barrier 331 ± 3 kJ/mol   ΔE = -1 ± 2 kJ/mol
* CC1(C)C=C(S)CO1, barrier 346 ± 2 kJ/mol   ΔE = -93 ± 2 kJ/mol
* C=O.CC(C)=C=CS, barrier 363 ± 2 kJ/mol   ΔE = 91 ± 2 kJ/mol

# COCSCO.N/C(F)=C/[SiH3]
* COCSCOC(N)(F)C[SiH3], barrier 124 ± 3 kJ/mol   ΔE = -81 ± 3 kJ/mol
* COCSCO[C@H]([SiH3])[C@H](N)F, barrier 281 ± 3 kJ/mol   ΔE = -32 ± 3 kJ/mol
* COC[C@](N)(F)[C@H]([SiH3])SCO, barrier 344 ± 9 kJ/mol   ΔE = -94 ± 3 kJ/mol